Calculated barriers for different R in [R]CS(=O)(=O)Cl with formonitrile oxide (gas phase, electronic energies; reactants and products apart; closed-shell steps only; lowest routes found; machine-learned potential, ±3 kJ/mol)

R = 4-aminophenyl: C#[N+][O-].Nc1ccc(CS(=O)(=O)Cl)cc1 → C#N.Nc1ccc(C(O)S(=O)(=O)Cl)cc1

| R | barrier (kJ/mol) | reaction energy (kJ/mol) |
|---|---|---|
| methoxy | 268 | -225 |
| 4-aminophenyl | 275 | -200 |
| cyclopropyl | 276 | -203 |
| carboxy | 280 | -202 |
| vinyl | 285 | -198 |
| cyano | 286 | -183 |
| H | 288 | -188 |
| acetamido | 289 | -209 |